Calculated relative energies of isomers, kcal/mol (electronic energies, gas phase; best shapes found; machine-learned potential, ±0.2 kcal/mol)

CCC/C([O-])=C/O < CCC/C(O)=C/[O-] < CC[CH-]/C(O)=C/O
0.0, 2.2, 38.0

C=C(C)[O-] < C=C([CH2-])O < [CH-]=C(C)O
0.0, 30.4, 40.8